[R]C=CC(=O)OC with silane: calculated barriers for 5 substituents R (gas phase, no zero-point energy; reactants and products apart; closed-shell steps only; lowest routes found; from a machine-learned potential, ±0.03 eV)

R = carboxy: COC(=O)/C=C/C(=O)O.[SiH4] → CO.O=C(O)/C=C/C(=O)[SiH3]

| R | barrier (eV) | reaction energy (eV) |
|---|---|---|
| trimethylsilyl | 2.98 | 0.63 |
| dimethylamino | 3.04 | 0.62 |
| carboxy | 3.17 | 0.75 |
| methylthio | 3.21 | 0.64 |
| trifluoromethoxy | 3.24 | 0.67 |